Lowest calculated barriers found (gas phase, electronic energies; reactants and products apart; closed-shell steps only; machine-learned potential, ±3 kJ/mol)

Start: C[C@H](S)[C@](C)(O)/N=C/O

| product | barrier (kJ/mol) | reaction energy (kJ/mol) |
|---|---|---|
| C[C@H](S)[C@](C)(O)NC=O | 160 | -52 |
| CC(=O)C(C)S.N=CO | 195 | 43 |
| C/C(O)=N/CO.C=CS | 264 | 115 |
| C=C(/N=C/O)C(C)S.O | 271 | 73 |

Start: CNN(C)C(C)([SiH3])CCl

| product | barrier (kJ/mol) | reaction energy (kJ/mol) |
|---|---|---|
| C/N=C(\C)CCl.CN[SiH3] | 176 | -95 |
| CN[NH+](C)C(C)([SiH2-])CCl | 223 | 167 |
| C=N.CNC(C)([SiH3])CCl | 295 | -8 |
| C=NC(C)([SiH3])CCl.CN | 313 | -18 |

Start: CC1NC(=O)O1.CCC1C=C1O

| product | barrier (kJ/mol) | reaction energy (kJ/mol) |
|---|---|---|
| CC[C@H]1C=C1OC(=O)O[C@H](C)N | 151 | -81 |
| CC[C@H]1[C@H]2O[C@H](C)NC(=O)[C@@]12O | 232 | -223 |

Start: CC(=O)OCCP(C)C

| product | barrier (kJ/mol) | reaction energy (kJ/mol) |
|---|---|---|
| C=CP(C)C.CC(=O)O | 205 | 65 |
| C=C(O)OCCP(C)C | 308 | 120 |
| C=C.CC(=O)OP(C)C | 318 | 43 |
| C=C=O.CP(C)CCO | 324 | 169 |
| C=O.CC(=O)CP(C)C | 406 | 125 |
| CP(C)CC=O.C[C]O | 444 | 334 |
| COCCP(C)C.[C-]#[O+] | 462 | 121 |